Computed reactions and their energies (gas phase, electronic energies; products apart; ±3 kJ/mol)

reactant: C[N:3]([CH2:2][BH2:1])[CH2:4]/C(O)=[N:5]\C
product: C[N:3]=[CH2:2].C[N:5](C(O)=[CH2:4])[BH2:1]
bonds: broken B1–C2, N3–C4; formed B1–N5
reaction energy: -44 kJ/mol

reactant: CN(C[BH2:1])C/[C:2](O)=[N:3]\C
product: CN1C[BH-:1]2[C:2](O)(C1)[NH+:3]2C
bonds: broken B1–H4; formed B1–C2, B1–N3, N3–H4
reaction energy: -64 kJ/mol

reactant: BCN(C)C/C([OH:1])=[N:2]\C
product: BCN(C)CC(=[O:1])[NH:2]C
bonds: broken O1–H3; formed N2–H3
reaction energy: -66 kJ/mol

reactant: BC[N:1](C)[CH2:2]/C(O)=N\[CH3:3]
product: BC[NH:1]C.OC(N=[CH2:3])=[CH2:2]
bonds: broken N1–C2, C3–H4; formed N1–H4
reaction energy: 116 kJ/mol

reactant: BCN(C)[CH2:1]/[C:2](=N\C)[OH:3]
product: BCN(C)[CH3:1].CN=[C:2]=[O:3]
bonds: broken C1–C2, O3–H4; formed C1–H4
reaction energy: 21 kJ/mol

reactant: O[N:3]1[C@H](F)OCC[C@@H:2]1[OH:1]
product: O[NH:3]C(F)OCC[CH:2]=[O:1]
bonds: broken O1–H4, C2–N3; formed N3–H4
reaction energy: 62 kJ/mol

reactant: O[C@H:1]1CCO[C@@H](F)[N:2]1[OH:3]
product: O[C:1]1=[N:2]C(F)OCC1.[OH2:3]
bonds: broken C1–H4, N2–O3; formed O3–H4
reaction energy: -148 kJ/mol

reactant: O[C@H]1CCO[C@@H:1](F)[N:2]1[OH:3]
product: OC1CCO[C:1](F)=[N:2]1.[OH2:3]
bonds: broken C1–H4, N2–O3; formed O3–H4
reaction energy: -121 kJ/mol

reactant: O[C@H:1]1[CH2:2]CO[C@@H](F)[N:3]1[OH:4]
product: O[CH:1]([N:3]1C(F)OC[CH2:2]1)[OH:4]
bonds: broken C1–C2, N3–O4; formed C1–O4, C2–N3
reaction energy: -135 kJ/mol

reactant: CO/[C:1](Cl)=C/[O:2][N:3](C)[CH3:4]
product: CO[CH:1](Cl)C=[O:2].C[N:3]=[CH2:4]
bonds: broken O2–N3, C4–H5; formed C1–H5
reaction energy: -112 kJ/mol